Computed reactions, easiest found (electronic energies, gas phase; products apart; closed-shell steps only)

**C=C([SiH3])SN**

| product | barrier (kcal/mol) | reaction energy (kcal/mol) |
|---|---|---|
| NCC([SiH3])=S | 66.3 ± 2.0 | -2.8 ± 0.4 |
| CC(=[SiH2])SN | 68.0 ± 0.3 | 17.8 ± 0.4 |
| C=C[SiH2]SN | 78.3 ± 0.4 | -15.7 ± 0.4 |
| NSC1=C[SiH2]1.[H][H] | 91.5 ± 0.4 | 44.1 ± 0.3 |